Loss of methane, calculated reaction energy (gas phase, no zero-point energy; products apart; closed-shell steps only; machine-learned potential)

(reaction energy; kJ/mol)
COCOC(C)(O)CN → C.COCOC(=O)CN: -14 ± 3
CC1=COC[Si]1(C)C → C.Cc1coc[si]1C: 181 ± 2
CNC(=O)C(C)B(C)O → C.CC1B(O)N(C)C1=O: 30 ± 3
CCNCSC(O)F → C.C=NCSC(O)F: 75 ± 2
CCC1=C(O)C=C(C)C1 → C.C=C1CC(C)=CC1=O: 23 ± 2
C/C(O)=C(\C)[C@H](C)[C@H]([SiH3])Cl → C.CC(=C=O)[C@H](C)[C@H]([SiH3])Cl: 64 ± 3
C[C@H]1C[C@@](C)(F)CN1 → C.CC1(F)CC=NC1: 55 ± 2
C[C@H]1O[C@]1(C)S → C.CC1OC1=S: 67 ± 2
C/C(=C/O)C(C)(C)C → C.CC(C)=C(C)C=O: 22 ± 1
CC1=C(C(C)S)CCCC1 → C.C=C1CCCC/C1=C\S: 77 ± 3
CNCC(C)(C)C=O → C.CNCC(C)=C=O: 91 ± 2
COC(C)(N)CCCl → C.COC(=N)CCCl: 20 ± 2